Computed reactions and their energies (gas phase, no zero-point energy; reactants and products apart; machine-learned potential)

reactant: CCC(=O)C(=[O:1])[S:2][O:3][NH2:4]
product: CCC(=O)C([OH:1])=[S:2].[O:3]=[NH:4]
bonds: broken S2–O3, N4–H5; formed O1–H5
reaction energy: +72 ± 3 kJ/mol

reactant: CC[C:1](C(=O)SO[NH2:3])=[O:2]
product: CC[C:1]1([OH:2])C(=O)SO[NH:3]1
bonds: broken N3–H4; formed C1–N3, O2–H4
reaction energy: -23 ± 3 kJ/mol

reactant: C[CH2:1]C(C(=O)SON)=[O:2]
product: C/[CH:1]=C(/C(=O)SON)[OH:2]
bonds: broken C1–H3; formed O2–H3
reaction energy: +16 ± 3 kJ/mol


reactant: COC[CH2:1]N=[C:2]=S.[CH2:3]=[PH:4]
product: COC/[CH:1]=N\[C:2](=S)[PH:4][CH3:3]
bonds: broken C1–H5; formed C2–P4, H5–C3
reaction energy: -62 ± 3 kJ/mol

reactant: COC[CH2:1]N=[C:2]=S.[CH2:3]=[PH:4]
product: COC/[CH:1]=N/[C:2](=S)[PH:4][CH3:3]
bonds: broken C1–H5; formed C2–P4, H5–C3
reaction energy: -62 ± 3 kJ/mol

reactant: COC[CH2:1]N=[C:2]=S.[CH2:3]=[PH:4]
product: COC/[CH:1]=N\[C:2](=S)[CH2:3][PH2:4]
bonds: broken C1–H5; formed C2–C3, H5–P4
reaction energy: -48 ± 3 kJ/mol

reactant: C=[PH:3].COCC[N:1]=[C:2]=S
product: C=[P:3][N:1](CCOC)[CH:2]=S
bonds: broken P3–H4; formed N1–P3, C2–H4
reaction energy: -88 ± 3 kJ/mol

reactant: C=[PH:3].COCCN=[C:1]=[S:2]
product: C=[P:3]/[C:1](=N\CCOC)[SH:2]
bonds: broken P3–H4; formed C1–P3, S2–H4
reaction energy: -23 ± 3 kJ/mol


reactant: NC[N:1]=[C:2]=S.c1c[cH:4]o[cH:3]1
product: NC[N:1]1[C:2](=S)[C@@H:3]2C=C[C@H:4]1O2
bonds: formed N1–C4, C2–C3
reaction energy: +15 ± 3 kJ/mol

reactant: N[CH2:1]N=[C:2]=S.c1c[cH:3][cH:4]o1
product: N/[CH:1]=N/[C:2](=S)[CH:3]1C=CO[CH2:4]1
bonds: broken C1–H5; formed C2–C3, H5–C4
reaction energy: -23 ± 3 kJ/mol

reactant: S=C=NC[NH2:1].c1c[cH:2][cH:3]o1
product: S=C=NC[NH:1][CH:3]1OC=C[CH2:2]1
bonds: broken N1–H4; formed N1–C3, H4–C2
reaction energy: -19 ± 3 kJ/mol


reactant: C[N+](=[CH2:3])[O-:4].O=C(O)CCN=[C:1]=[S:2]
product: CN1[CH2:3][S:2]/[C:1](=N/CCC(=O)O)[O:4]1
bonds: formed C1–O4, S2–C3
reaction energy: -84 ± 4 kJ/mol

reactant: C=[N+:2](C)[O-:3].O=C(O)CCN=C=[S:1]
product: C=[N:2]C.O=C(O)CCN=C=[S:1]=[O:3]
bonds: broken N2–O3; formed S1–O3
reaction energy: +49 ± 4 kJ/mol

reactant: C=[N+:2](C)[O-:3].O=C(O)CC[N:1]=C=S
product: C=[N:2]C.O=C(O)CC[N:1](C#[S+])[O-:3]
bonds: broken N2–O3; formed N1–O3
reaction energy: +168 ± 4 kJ/mol


reactant: S=[C:2]=N[CH2:1][Cl:3]
product: S=[C:2](N=[CH2:1])[Cl:3]
bonds: broken C1–Cl3; formed C2–Cl3
reaction energy: +71 ± 2 kJ/mol

reactant: Cl[CH2:1][N:2]=C=[S:3]
product: Cl[CH2:1][S:3]C#[N:2]
bonds: broken C1–N2; formed C1–S3
reaction energy: +23 ± 2 kJ/mol

reactant: S=[C:2]=N[CH2:1]Cl
product: S=[CH:2]/N=[CH:1]/Cl
bonds: broken C1–H3; formed C2–H3
reaction energy: +66 ± 1 kJ/mol

reactant: Cl[CH2:1]N=[C:2]=[S:3]
product: Cl[CH:1]1N=[C:2]1[SH:3]
bonds: broken C1–H4; formed C1–C2, S3–H4
reaction energy: +141 ± 2 kJ/mol


reactant: CC[Si:3](N)([C:2]#[CH:1])[C:4](=[CH2:5])[OH:6]
product: CC[Si:3]1(N)[C:2](=[CH2:1])[C:4](=[O:6])[CH2:5]1
bonds: broken Si3–C4, O6–H7; formed C1–H7, C2–C4, Si3–C5
reaction energy: -72 ± 3 kJ/mol

reactant: C#C[Si](N)(CC)C(=[CH2:1])[OH:2]
product: C#C[Si](N)(CC)C([CH3:1])=[O:2]
bonds: broken O2–H3; formed C1–H3
reaction energy: -21 ± 3 kJ/mol

reactant: C=C(O)[Si:2](N)(C#[CH:1])[CH2:3][CH3:4]
product: C=C(O)[Si:2](N)=C=[CH2:1].[CH2:3]=[CH2:4]
bonds: broken Si2–C3, C4–H5; formed C1–H5
reaction energy: +258 ± 3 kJ/mol

reactant: C=C([Si](N)(CC)[C:2]#[CH:1])[OH:3]
product: C=C1[Si](N)(CC)[C:2](=[CH2:1])[O:3]1
bonds: broken O3–H4; formed C1–H4, C2–O3
reaction energy: +3 ± 3 kJ/mol

reactant: C=C([Si](N)(CC)[C:2]#[CH:1])[OH:3]
product: C=C1[Si](N)(CC)[CH:2]=[CH:1][O:3]1
bonds: broken O3–H4; formed C1–O3, C2–H4
reaction energy: -78 ± 3 kJ/mol

reactant: CC[Si](N)(C(O)=[CH2:3])[C:2]#[CH:1]
product: CC[Si]1(N)C(O)=[CH:3][CH:1]=[CH:2]1
bonds: broken C3–H4; formed C1–C3, C2–H4
reaction energy: -88 ± 3 kJ/mol


reactant: CCN=[C:1]=[S:2].c1c[cH:4][nH][cH:3]1
product: CC/N=[C:1]1/[S:2][C@@H:4]2C=C[C@H:3]1N2
bonds: formed C1–C3, S2–C4
reaction energy: +64 ± 3 kJ/mol

reactant: C[CH2:1]N=[C:2]=S.c1c[cH:3][cH:4][nH]1
product: C/[CH:1]=N/[C:2](=S)[CH:4]1NC=C[CH2:3]1
bonds: broken C1–H5; formed C2–C4, H5–C3
reaction energy: +48 ± 3 kJ/mol

reactant: CCN=[C:1]=[S:2].c1c[nH:4]c[cH:3]1
product: CC/N=[C:1](/[SH:2])[CH:3]1C=C[N:4]=C1
bonds: broken N4–H5; formed C1–C3, S2–H5
reaction energy: +70 ± 3 kJ/mol

reactant: C[CH2:1]N=C=S.c1c[cH:3][nH][cH:2]1
product: C[C@@H:1](N=C=S)[C@H:3]1C=C[CH2:2]N1
bonds: broken C1–H4; formed C1–C3, H4–C2
reaction energy: +9 ± 3 kJ/mol

reactant: S=C=NC[CH3:1].c1c[cH:3][nH][cH:2]1
product: S=C=NC[CH2:1][CH:3]1C=C[CH2:2]N1
bonds: broken C1–H4; formed C1–C3, H4–C2
reaction energy: +21 ± 3 kJ/mol


reactant: C(=[CH2:3])[OH:4].C[Si](C)(C)C[N:1]=[C:2]=S
product: C[Si](C)(C)C[NH:1][C:2](=S)[CH2:3]C=[O:4]
bonds: broken O4–H5; formed N1–H5, C2–C3
reaction energy: -99 ± 3 kJ/mol

reactant: C[Si](C)(C)[CH2:1]N=[C:2]=S.O[CH:4]=[CH2:3]
product: C[Si](C)(C)/[CH:1]=N/[C:2](=S)[CH2:3][CH2:4]O
bonds: broken C1–H5; formed C2–C3, H5–C4
reaction energy: -18 ± 3 kJ/mol

reactant: C=C[OH:3].C[Si](C)(C)CN=[C:1]=[S:2]
product: C=C[O:3]/[C:1](=N\C[Si](C)(C)C)[SH:2]
bonds: broken O3–H4; formed C1–O3, S2–H4
reaction energy: +15 ± 3 kJ/mol

reactant: C[Si](C)(CN=C=S)[CH3:1].O[CH:3]=[CH2:2]
product: C[Si](C)(CN=C=S)[CH2:1][CH:3](O)[CH3:2]
bonds: broken C1–H4; formed C1–C3, H4–C2
reaction energy: -95 ± 3 kJ/mol

reactant: C=[CH:3][OH:4].C[Si:1](C)(CN=C=S)[CH3:2]
product: C=[CH:3][CH3:2].C[Si:1](C)(CN=C=S)[OH:4]
bonds: broken Si1–C2, C3–O4; formed Si1–O4, C2–C3
reaction energy: -131 ± 3 kJ/mol

reactant: C[Si](C)(CN=C=S)[CH3:1].O[CH:3]=[CH2:2]
product: C[Si](C)(CN=C=S)[CH2:1][CH2:2][CH2:3]O
bonds: broken C1–H4; formed C1–C2, H4–C3
reaction energy: -73 ± 3 kJ/mol